Calculated reactions, lowest barriers found (electronic energies, gas phase; reactants and products apart; closed-shell steps only; machine-learned potential)

reaction, reaction energy, barrier (kcal/mol)
O[C@@H]1C[C@@H]2CC[C@H]1[C@]2(O)[SiH3]>>O[SiH2][C@H]1[C@H]2CC[C@@H]1[C@H](O)C2,-42.5 ± 0.7,51.1 ± 0.7
O[C@@H]1C[C@@H]2CC[C@H]1[C@]2(O)[SiH3]>>O.O[C@@]1([SiH3])[C@@H]2C=C[C@H]1CC2,+15.3 ± 0.7,74.2 ± 0.7
O[C@@H]1C[C@@H]2CC[C@H]1[C@]2(O)[SiH3]>>O=C([SiH3])[C@@H]1CCCC[C@H]1O,-5.8 ± 0.7,81.1 ± 0.7
O[C@@H]1C[C@@H]2CC[C@H]1[C@]2(O)[SiH3]>>C[C@@H]1CC[C@H](C=O)[C@]1(O)[SiH3],+1.8 ± 0.7,81.6 ± 0.7
O[C@@H]1C[C@@H]2CC[C@H]1[C@]2(O)[SiH3]>>O=C([SiH3])[C@H]1CCC[C@H](O)C1,-3.8 ± 0.7,82.0 ± 0.7
O[C@@H]1C[C@@H]2CC[C@H]1[C@]2(O)[SiH3]>>O=CC[C@@H]1CCC[C@]1(O)[SiH3],+0.9 ± 0.7,85.7 ± 0.7
C1CN2CC1N2>>C=CCCN=N,-9.8 ± 0.4,34.4 ± 2.0
C=CC(C)C(=N)C#CF>>C/C=C/CC(F)=C=C=N,-14.6 ± 0.6,27.3 ± 0.6
C=CC(C)C(=N)C#CF>>C/C=C\C.N#CC#CF,+8.2 ± 0.7,45.1 ± 0.6
C=CC(C)C(=N)C#CF>>C=CC=C.N=C=C=CF,+13.6 ± 0.6,50.3 ± 0.7
C=CC(C)C(=N)C#CF>>CC1C=C/C(=C/F)C1=N,-53.9 ± 0.6,68.9 ± 2.1
C=CC(C)C(=N)C#CF>>C[C@@H]1C(C#CF)=N[C@@H]1C,+4.2 ± 0.6,85.6 ± 0.6
C=CC(C)C(=N)C#CF>>CC1CCN=C1C#CF,-16.7 ± 0.6,87.5 ± 0.7
C=CC/C=C\F.CC(S)C(N)=O>>C[C@H](C/C=C\F)OC(=N)[C@@H](C)S,-5.6 ± 0.8,40.9 ± 0.8
C[Si]1(Cl)CCCCS1>>C[SiH](Cl)CCCC=S,+44.1 ± 0.6,71.8 ± 0.6
C[Si]1(Cl)CCCCS1>>C=CCC[Si](C)(S)Cl,+18.1 ± 0.6,72.3 ± 0.6
C[Si]1(Cl)CCCCS1>>C[Si]1=CCCCS1.Cl,+79.3 ± 0.6,77.1 ± 0.6
C[Si]1(Cl)CCCCS1>>[CH2-][Si]1(Cl)CCCC[SH+]1,+68.7 ± 0.6,77.9 ± 0.6
C[Si]1(Cl)CCCCS1>>C[C@@H]1CC[Si@](C)(Cl)S1,-0.5 ± 0.6,78.5 ± 0.6
C[Si]1(Cl)CCCCS1>>C=[Si]1CCCCS1.Cl,+81.7 ± 0.6,80.0 ± 0.6
C[Si]1(Cl)CCCCS1>>C=[Si](Cl)CCCCS,+70.2 ± 0.6,82.7 ± 0.6
C[Si]1(Cl)CCCCS1>>C=C[Si](C)(Cl)SCC,+20.6 ± 0.6,110.0 ± 0.6
CC#C/C(F)=N/[SiH]1CO1>>C=[O+][SiH-]/N=C(\F)C#CC,+36.7 ± 0.6,46.6 ± 0.7
CC#C/C(F)=N/[SiH]1CO1>>C=C=C=C(F)N[SiH]1CO1,+15.7 ± 0.6,59.6 ± 0.6